Addition: 6 computed examples (gas phase, no zero-point energy; relative to the pair in contact; closed-shell steps only; from a machine-learned potential, ±3 kJ/mol)

barrier, reaction energy in kJ/mol
CC(=O)OO.O=P([O-])(O)O>>CC(O)(OO)OP(=O)([O-])O  193  -19
CC(C)CC(=O)OO.[F-]>>CC(C)CC([O-])(F)OO  26  -18
NCC(=O)OO.[C-]#N>>N#CC([O-])(CN)OO  22  -16
CC(=O)OO.O=[N+]=O>>CC(=[OH+])OO[N+](=O)[O-]  30  -13
C[C+](C)C.N#CCC(=O)OO>>CC(C)C/[O+]=C(/CC#N)OO  81  21
C=[O+]C.COC(=O)CC(=O)OO>>COCOOC(=[OH+])CC(=O)OC  27  -59